Calculated reactions, lowest barriers found (electronic energies, gas phase; reactants and products apart; closed-shell steps only)

reaction, barrier, reaction energy (kJ/mol)
C=CC1(F)OCCC1=N>>C/C=C(\F)OCCC#N  182 ± 3  4 ± 3
C=CC1(F)OCCC1=N>>C/C=C(/F)OCCC#N  203 ± 3  6 ± 3
C=CC1(F)OCCC1=N>>C/C=C(/F)C(=N)CC=O  251 ± 3  23 ± 3
C=CC1(F)OCCC1=N>>C=C=C1OCCC1=N.F  252 ± 3  124 ± 3
C=CC1(F)OCCC1=N>>C=CC1(F)OCC=C1N  326 ± 3  1 ± 3
C=CC1(F)OCCC1=N>>C=C=C(F)C(=N)CCO  355 ± 3  120 ± 3
C=CC1(F)OCCC1=N>>FC12CCN=C1CCO2  374 ± 3  -45 ± 3
C=CC1(F)OCCC1=N>>C=CC(F)OCCC#N  392 ± 3  7 ± 3
C=CC1(F)OCCC1=N>>C=CC(F)(C#N)OCC  409 ± 3  29 ± 3
CC(=O)O.CS(=O)CF>>[CH2-][S+](CF)OC(C)(O)O  181 ± 3  123 ± 3
CC(=O)O.CS(=O)CF>>C[S+]([CH-]F)OC(C)(O)O  191 ± 3  129 ± 3
CC(=O)OC(=O)CC(F)F.CN(C)C>>CC=O.CN(C)COC(=O)CC(F)F  187 ± 4  29 ± 4
CC(=O)OC(=O)CC(F)F.CN(C)C>>CN(C)CC(C)(O)OC(=O)CC(F)F  337 ± 4  -51 ± 4
C1CB2N=C2C1>>[C-]#[N+]B1CCC1  14 ± 2  -233 ± 2
C=CCCC(=O)OC(C)=O.c1ccoc1>>C=CCCC(=O)O[C@]1(C)O[C@@H]2C=C[C@H]1O2  155 ± 3  40 ± 3
FC[SiH3].P>>FC[SiH2]P.[H][H]  242 ± 1  -5 ± 1
FC[SiH3].P>>F.[SiH3]CP  300 ± 8  -90 ± 1
CC(=O)NCF.Oc1ccccc1>>C[C@](O)(NCF)[C@@H]1C=CC=CC1=O  139 ± 4  78 ± 4
CC(=O)NCF.Oc1ccccc1>>C/C(=N/CF)OC1C=CC=C(O)C1  268 ± 4  147 ± 4
CC(=O)NCF.Oc1ccccc1>>COc1ccccc1.O[C]NCF  449 ± 4  253 ± 4
C=CCC(=O)OC(C)=O.c1cc[nH]c1>>C=CCC(=O)OC(C)(O)n1cccc1  218 ± 4  -34 ± 4
C=CCC(=O)OC(C)=O.c1cc[nH]c1>>C=CC.CC(=O)OC(=O)n1cccc1  355 ± 4  -7 ± 4
C[C@H](CN)C/C=C/[C@H](C)CN>>C=N.CCC/C=C/C(C)CN  440 ± 3  98 ± 3
CC[SiH]1OCC(=O)C(=S)N1C>>CC[SiH]1OC=C(O)C(=S)N1C  275 ± 3  -25 ± 3
CC[SiH]1OCC(=O)C(=S)N1C>>CC[Si]1=[N+](C)C(S)=C([O-])CO1  276 ± 3  160 ± 9
CC[SiH]1OCC(=O)C(=S)N1C>>C=C.CN1[SiH2]OCC(=O)C1=S  326 ± 3  152 ± 3
CC[SiH]1OCC(=O)C(=S)N1C>>CC[Si@H]1O[C@@H]2S[C@@H](C2=O)N1C  340 ± 3  63 ± 3
CBC.FC[SiH3]>>C.CB[SiH2]CF  97 ± 2  18 ± 2
CBC.FC[SiH3]>>CB(C)C(F)[SiH3].[H][H]  118 ± 2  -7 ± 2
CBC.FC[SiH3]>>C.CBC(F)[SiH3]  145 ± 2  -24 ± 2
CBC.FC[SiH3]>>CB(C)F.C[SiH3]  165 ± 2  -275 ± 2
CC(=O)CCC(=O)OC(C)=O.F>>CC(=O)CCC(=O)F.CC(=O)O  59 ± 4  -22 ± 4
CC(=O)CCC(=O)OC(C)=O.F>>CC(=O)CCC(=O)O.CC(=O)F  139 ± 4  -23 ± 4